Computed reactions and barriers (gas phase, electronic energies; reactants and products apart; ±0.5 kcal/mol)

O[BH2:3].SC[CH:1]=[O:2] → O[BH:3][O:2][CH2:1]CS (addition): broken B3–H4; formed C1–H4, O2–B3; energy change -55 kcal/mol, activation energy 11 kcal/mol

SC[CH:1]=[O:2].[BH2:3][OH:4] → SC[CH:1]([O:2][BH2:3])[OH:4] (two become one): broken B3–O4; formed C1–O4, O2–B3; energy change -11 kcal/mol, activation energy 16 kcal/mol

O=CC[SH:1].O[BH2:2] → O=CC[S:1][BH:2]O.[H:3][H:4] (exchange): broken S1–H3, B2–H4; formed S1–B2, H3–H4; energy change -13 kcal/mol, activation energy 25 kcal/mol